Isomers by computed energy, eV (gas phase, electronic energies; best shapes found; from a machine-learned potential, ±0.03 eV)

isomer,energy
C/N=C/NC/C=N/CCO,0.00
CN(C=N)N1CCOCC1,0.67
C=CN(CCO)N(C)C=N,1.02

---

isomer,energy
CBOC(C)CC(=O)O,0.00
BO[C@]1(C)C[C@@](C)(O)O1,1.50
C[BH2-]/[O+]=C(/C)CC(=O)O,1.79

---

isomer,energy
COC1=C[C@H](S)CC[C@H]1C#N,0.00
COC1(C#N)C=C(S)CCC1,0.15
COC1=CC(S)CC=CC1=N,0.94
CO[C@]12C=C(S)CC[C@H]1C2=N,1.79

---

isomer,energy
C#CC(=C(C)C)/C(C)=C\O,0.00
C#C/C(C(=C)C)=C(\C)CO,0.36
C=C=C(C(=C)C)C(=C)CO,0.38
C#C[C@]1(C(=C)C)C[C@H]1CO,0.85

---

isomer,energy
C=C(F)/C(=C/N=C=S)CC,0.00
C=C(F)/C(=C\N=C=S)CC,0.17
C=C(F)C1(CC)C=NC1=S,1.29
CC[C@]12C3=N[C@H]1[C@@]2(F)CS3,2.77

---

isomer,energy
CO/N=C\C=C=CCl,0.00
CC(Cl)=C=CCN=O,0.25
CON1CC1C#CCl,1.33